Computed reactions, easiest found (gas phase, electronic energies; relative to separate molecules; products apart, ions in contact; closed-shell steps only)

product, barrier, reaction energy (kJ/mol)

CN(N)C1(C)NCS1
C=[NH+]C(C)([S-])N(C)N	156 ± 2	89 ± 2
C=N.CC(=S)N(C)N	165 ± 2	22 ± 3
C=S.CC(=N)N(C)N	310 ± 9	53 ± 3
C/N=C1/BC/C(=C/O)O1
C[N+]#C[BH-]1C/C(=C/O)O1	98 ± 3	0 ± 3
CNC1=[O+]C2(C=O)C[BH-]12	174 ± 3	45 ± 3
CNC1=[O+]/C(=C\O)C=[BH-]1	261 ± 3	-30 ± 3
C/C(C#N)=C/O.OC(S)C#CS
C=C(C#N)[C@@H](O)/C(=C/S)[C@@H](O)S	137 ± 4	-133 ± 4
C=C(Cl)C(F)=S.COCP(C)N
COCP(C)[NH2+]C/C(Cl)=C(/F)[S-]	58 ± 4	-13 ± 4
COCC(Cl)(CP(C)N)C(F)=S	195 ± 4	-107 ± 4
COCP(C)NS/C(F)=C(\C)Cl	208 ± 4	-42 ± 4
CO[C@@H](C[C@H](Cl)C(F)=S)P(C)N	278 ± 4	-107 ± 4
N#CC1CN1.O=CN=C=C=S
S=C=C1N=COC(C2CN2)=N1	57 ± 9	-175 ± 9
O=CN=C=CSN=C=C1CN1	150 ± 9	29 ± 9
CSN(C)CF.O=c1cc[nH]o1
CS[NH+](C)CF.[O-]c1ccno1	68 ± 4	53 ± 4
CCCN1CCC(F)C1
CCCN1CC=CC1.F	255 ± 3	63 ± 3
CCCN1C=CCC1.F	275 ± 3	49 ± 3
C=C(C)SCN.O=C=C=CN=O
C[C@@]1(SCN)C[C@]12C=NOC2=O	80 ± 9	-341 ± 9
C=C(CC(=O)/C=C/N=O)SCN	115 ± 9	-164 ± 9
C=C(CO/N=C\C=C=O)SCN	130 ± 9	-202 ± 9
C=C(CC(=C=O)/C=N\O)SCN	143 ± 9	-239 ± 9